Easiest reactions found, calculated (gas phase, electronic energies; products apart; closed-shell steps only)

Reactions of CNNC(C)OCl

| product | reaction energy (kJ/mol) | barrier (kJ/mol) | kind |
|---|---|---|---|
| CC=O.CN=N.Cl | -64 ± 2 | 160 ± 9 |  |
| C/C=N/NC.OCl | 54 ± 2 | 164 ± 2 |  |
| C=CNNC.OCl | 100 ± 2 | 185 ± 2 |  |
| CNNC(Cl)OC | -121 ± 2 | 202 ± 2 |  |

---

Reactions of NC1=C[C@]2(N)O[C@H]12

| product | reaction energy (kJ/mol) | barrier (kJ/mol) | kind |
|---|---|---|---|
| NC1=CC(=[NH2+])C1[O-] | -65 ± 2 | 11 ± 2 | ring opening |
| Nc1coc(N)c1 | -240 ± 2 | 80 ± 2 | ring opening |

---

Reactions of CC=C=C(C)/C=C/OC(F)S

| product | reaction energy (kJ/mol) | barrier (kJ/mol) | kind |
|---|---|---|---|
| CC=C=C(C)CC=O.FC=S | 37 ± 3 | 148 ± 3 |  |

---

Reactions of CC[C@]1(C)OC[C@H](N)N1C

| product | reaction energy (kJ/mol) | barrier (kJ/mol) | kind |
|---|---|---|---|
| CCC(C)(NC)OCC=N | 62 ± 3 | 237 ± 3 |  |
| CCC(C)(OC)N(C)C=N | 32 ± 3 | 368 ± 3 |  |

---

Reactions of O=CC1(F)CCC(O)(O)C1

| product | reaction energy (kJ/mol) | barrier (kJ/mol) | kind |
|---|---|---|---|
| O.O=CC1(F)CCC(=O)C1 | 28 ± 3 | 179 ± 3 | loss of water |
| O.O=CC1(F)CC=C(O)C1 | 76 ± 3 | 301 ± 3 | loss of water |
| O.O=CC1(F)C=C(O)CC1 | 67 ± 3 | 303 ± 3 | loss of water |
| CC(F)(C=O)CCC(=O)O | -44 ± 3 | 314 ± 3 |  |
| CCC(F)(C=O)CC(=O)O | -35 ± 3 | 321 ± 3 |  |
| F.O=C=C1CCC(O)(O)C1 | 64 ± 3 | 336 ± 3 | loss of hydrogen fluoride |

---

Reactions of S=C(S)C1(S)CCC=CN1

| product | reaction energy (kJ/mol) | barrier (kJ/mol) | kind |
|---|---|---|---|
| S=C(S)C1([S-])CCCC=[NH+]1 | 45 ± 3 | 107 ± 3 | [1,5] hydrogen shift |
| S=C([S-])C1(S)CCC=C[NH2+]1 | 39 ± 3 | 134 ± 3 |  |
| S=C(S)C1([S-])CCC=C[NH2+]1 | 59 ± 3 | 146 ± 3 | [1,3] hydrogen shift |
| SC1(S)[C@H]2C=N[C@]1(S)CC2 | 0 ± 3 | 223 ± 3 |  |
| N=C[C@H]1CC[C@]1(S)C(=S)S | 67 ± 3 | 234 ± 9 | [1,3] shift of a group |
| S=C1CCC=CN1.S=CS | 32 ± 3 | 253 ± 3 |  |
| S=C(S)[C@]12CC[C@H](CN1)S2 | -20 ± 3 | 259 ± 3 |  |